[4+2] cycloaddition, calculated barrier and reaction energy (gas phase, no zero-point energy; relative to separate molecules; closed-shell steps only; machine-learned potential)

(barrier, reaction energy; kJ/mol)
CC=S.O=C1OCN=C1F | CC1OC2=C(F)N(CO2)S1 | 294 ± 3 | 286 ± 3
C=C=C/C=C/C.COC(S)=C=S | C=C1C=C[C@@H](C)[C@](S)(OC)C1=S | 92 ± 4 | -283 ± 4
C=C=C=CS.O=C1CCN1O | ON1CC[C@@]12CC#C[C@@H](S)O2 | 187 ± 3 | 88 ± 3
CC(=C=S)CF.O=C1C=C(Cl)C1 | C[C@@]1(CF)C(=S)OC2=C[C@@]1(Cl)C2 | 194 ± 9 | 94 ± 4
C#C/C=C/F.COCC(O)=S | COC[C@@]1(O)C=C=C[C@H](F)S1 | 104 ± 3 | -29 ± 3
C=C=C1SC1=O.F/C=C1\C=CS1 | O=C1S/C1=C1\C[C@@H](F)C2=C[C@@H]1S2 | 111 ± 4 | -78 ± 4
N=C/C(Cl)=C\N.NC#CN=S | N=C[C@@]1(Cl)C(N)=C=NS[C@H]1N | 63 ± 9 | -103 ± 9
C=CC(N)=C=O.O=C1OCC1Cl | NC1=CC[C@@]2(OC[C@@H]2Cl)OC1=O | 90 ± 4 | -182 ± 4
C=C1C(=N)C1S.C=CC1(N)CO1 | N[C@@]1([C@@H]2CNC3=C(C2)[C@H]3S)CO1 | 129 ± 4 | -105 ± 4
CC(N)=C=CO.c1ccccc1 | C[C@@]1(N)/C(=C\O)[C@H]2C=C[C@@H]1C=C2 | 129 ± 4 | -56 ± 4
C=C=C1SC1=O.F/C=C1\C=CS1 | O=C1S/C1=C1/C[C@@H](F)C2=C[C@@H]1S2 | 114 ± 4 | -75 ± 4
N=C/C(Cl)=C\N.NC#CN=S | N/C=C(/Cl)C1NSN=C=C1N | 10 ± 9 | -110 ± 9